Loss of hydrogen, calculated barrier and reaction energy (gas phase, electronic energies; products apart; closed-shell steps only; from a machine-learned potential)

(barrier, reaction energy; kcal/mol)
- NC/N=C(\O)S → N/C=N/C(=O)S.[H][H]: 47.1 ± 0.4, 10.2 ± 0.4
- C=NC(C)C(C)C → C[C@H]1CC=N[C@H]1C.[H][H]: 108.6 ± 0.5, 14.4 ± 0.5
- COC(O)CBr → COC(=O)CBr.[H][H]: 81.9 ± 0.5, 10.8 ± 0.4
- CCC(O)OC → CCC(=O)OC.[H][H]: 78.9 ± 0.3, 7.8 ± 0.2
- COC(O)CCF → COC(=O)CCF.[H][H]: 83.1 ± 0.5, 8.5 ± 0.5
- CC(NN)=C(O)O → C/C(=N\N)C(=O)O.[H][H]: 59.5 ± 0.5, 1.1 ± 0.5
- COC(C)(O)[SiH3] → COC1(C)O[SiH2]1.[H][H]: 64.2 ± 0.4, 22.4 ± 0.4
- COC(O)CC(F)(F)F → COC(=O)CC(F)(F)F.[H][H]: 83.3 ± 0.7, 10.1 ± 0.6
- C/N=N/[C@H](N)[C@H](F)Cl → C=N/N=C(\N)C(F)Cl.[H][H]: 83.0 ± 0.6, 17.3 ± 0.6
- COC(O)C[SiH3] → OC1C[SiH2]CO1.[H][H]: 84.8 ± 0.4, 14.7 ± 0.4
- OC1CCO1 → O=C1CCO1.[H][H]: 81.5 ± 0.2, 7.1 ± 0.2
- CC1=C(NO)NCN1 → CC1=NCN/C1=N\O.[H][H]: 87.4 ± 0.6, -0.2 ± 0.6